Ring closure (ring of 4), calculated barrier and reaction energy (gas phase, no zero-point energy; closed-shell steps only; from a machine-learned potential)

barrier, reaction energy in kcal/mol
C=C(S)/C(C)=C(/CC)NC → CCC1(NC)CC(S)=C1C: 45.4 ± 0.7, 4.3 ± 0.7
C=C1CC(C)=NC(=O)C1=C → CC1=NC(=O)C2=C(CC2)C1: 42.9 ± 0.7, 8.2 ± 0.7
C=C(O)N=C=C(CC)OC → CC/C(OC)=C1\CC(O)=N1: 31.4 ± 0.7, -14.3 ± 0.7
O=C=C(Br)C1=CCC1 → O=C1C(Br)=C2CCC12: 34.5 ± 0.6, 16.4 ± 0.6
C#CC(=N)B(C)C → CB(C)C1=C=CN1: 81.5 ± 2.1, 69.2 ± 2.1
CC1=C(N=N)CC=NC1 → CC12CN=CCC1=NN2: 53.0 ± 0.6, 13.9 ± 0.6
C=C(C)/C(CCCC)=C(\C)F → CCCCC1=C(C)CC1(C)F: 38.5 ± 0.8, 1.9 ± 0.8
C=C(C)C(=S)CC → CCC1=C(C)CS1: 31.4 ± 0.5, 2.0 ± 0.5
C=C(ON)/C(C)=C(\C)Cl → CC1=C(ON)CC1(C)Cl: 41.1 ± 0.6, 2.3 ± 0.6
N/C(N=O)=C1/CO1 → NC1=NOC12CO2: 25.8 ± 0.6, -10.9 ± 0.5
CC(=N)/C=N\C(C)=C1NN1 → CC(=N)C1N=C(C)C12NN2: 29.7 ± 0.7, -12.6 ± 0.7
C=C(C)/N=C\C(C)=O → CC(=O)C1CC(C)=N1: 32.0 ± 0.6, -3.1 ± 0.6